Isomers by computed energy, kcal/mol (electronic energies, gas phase; best shapes found; machine-learned potential, ±0.6 kcal/mol)

SC1CCNCC1 < SCC1CCNC1 < C=NCCC(C)S < CCNCCC=S < SC1[CH-]C[NH2+]CC1
0.0, 5.8, 15.2, 20.4, 63.9

---

C=C(F)CB1CCS1 < C=CSBCC(=C)F < C=C(F)C=BSCC < C=C(F)C[B-]1=CC[SH+]1
0.0, 13.5, 24.8, 43.3

---

CCC(Cl)(Cl)C(C)=O < CC1(C(Cl)Cl)CCO1 < CCOC(C)=C(Cl)Cl < C/C=[O+]/[C-](C)C(Cl)Cl
0.0, 22.0, 24.9, 68.0

---

C[C@H]1O[C@H]2C[C@]1(C)SS2 < CC1(C)C[C@@H]2O[C@H]1SS2 < CC1(C)C=COC1SS < CC(C)(C=O)CC=S=S < CC(C)(C=S)CC1OS1
0.0, 2.2, 14.7, 17.4, 46.3